Calculated relative energies of isomers, kcal/mol (electronic energies, gas phase; best shapes found; from a machine-learned potential, ±0.6 kcal/mol)

isomer,energy
CC=C=C=NC=C=N,0.0
CC1C#CN=CC1=N,13.1
CC=C=C=NC1C=N1,14.6

---

isomer,energy
C=C1CCO[C@H](C)[C@H]1Br,0.0
C=C(CC)C(Br)C(C)=O,0.2
C=C(CC=O)C(Br)CC,3.6
CC(Br)/C=C1\CCOC1,5.3
C=C(CCO)/C(Br)=C/C,13.5
C=CC(Br)C(=C)CCO,17.2

---

isomer,energy
C[C@H]1OP[C@H](C)C1=N,0.0
CC1=C(N)C(C)PO1,2.2
CCPOC(C)C#N,6.9
C=CC(=N)C(C)PO,11.1
CC(=O)C(=N)C(C)P,14.1
C[C@H]1OP2[C@H](C)[C@]12N,16.3
CC(=P)C(=N)C(C)O,24.6

---

isomer,energy
F/C=C1/CCCC1=C=S,0.0
F/C=C1\CCCC1=C=S,0.2
C=CCC(=C=C=S)CF,28.9
C=CCC(=S)C#CCF,31.4
C=CC/C(C#CS)=C\F,31.4
C=CSC#CC(=C)CF,33.2
C=C1CC1(C#CS)CF,49.2